Easiest reactions found, calculated (gas phase, electronic energies; products apart; closed-shell steps only)

From CC1(N=C=C=C=O)CCC1
* CC1=CCC1.N#CC=C=O, ΔE +42 ± 3 kJ/mol, barrier 186 ± 3 kJ/mol
* C=C1CCC1.N#CC=C=O, ΔE +45 ± 3 kJ/mol, barrier 189 ± 3 kJ/mol
* C[C@]12C[C@H](C1)C(C=C=O)=N2, ΔE -31 ± 3 kJ/mol, barrier 356 ± 3 kJ/mol

From C=C(S)C1(C2[NH2+][BH-]2C)CN1
* C=C(S)C1(CB(C)N)CN1, ΔE -173 ± 3 kJ/mol, barrier 211 ± 3 kJ/mol
* C=C(S)C1(CNBC)CN1, ΔE -111 ± 3 kJ/mol, barrier 245 ± 3 kJ/mol
* C[BH-]1[NH2+]C1/C(C=N)=C(/C)S, ΔE -89 ± 3 kJ/mol, barrier 257 ± 9 kJ/mol
* C=C(S)C1(C2[NH2+][BH-]2C)[CH-][NH2+]1, ΔE +180 ± 3 kJ/mol, barrier 270 ± 3 kJ/mol
* C=N/C(=C(\C)S)C1[NH2+][BH-]1C, ΔE -50 ± 3 kJ/mol, barrier 276 ± 3 kJ/mol

From C/C(Br)=C\CC(C)P
* C=CC(C)Br.C=CP, ΔE +107 ± 2 kJ/mol, barrier 256 ± 2 kJ/mol
* Br.CC#CCC(C)P, ΔE +123 ± 2 kJ/mol, barrier 268 ± 2 kJ/mol
* Br.C=C=CCC(C)P, ΔE +140 ± 2 kJ/mol, barrier 278 ± 2 kJ/mol
* C[C@@H]1C[C@@H]([C@H](C)Br)P1, ΔE -29 ± 2 kJ/mol, barrier 335 ± 3 kJ/mol
* C[C@@H]1CC[C@](C)(Br)P1, ΔE -92 ± 2 kJ/mol, barrier 350 ± 2 kJ/mol
* C[C@@H]1CC[C@@](C)(Br)P1, ΔE -91 ± 2 kJ/mol, barrier 352 ± 2 kJ/mol
* C.C/C(Br)=C\CC=P, ΔE +86 ± 2 kJ/mol, barrier 379 ± 9 kJ/mol

From C[Si](C)(C)CCCC1CC1
* C=C(C)CCC[Si](C)(C)C, ΔE -36 ± 3 kJ/mol, barrier 296 ± 9 kJ/mol
* C=CCCCC[Si](C)(C)C, ΔE -23 ± 3 kJ/mol, barrier 307 ± 9 kJ/mol
* C=CC1CC1.C[Si](C)(C)C, ΔE +83 ± 3 kJ/mol, barrier 470 ± 3 kJ/mol